Easiest reactions found, calculated (electronic energies, gas phase; reactants and products apart; machine-learned potential, ±3 kJ/mol)

From O=C(F)CC1CCC1.O=CO
1. O=COC(O)(F)CC1CCC1; energy change -12 kJ/mol, Ea = 66 kJ/mol  (addition)
2. OC(O)O/C(F)=C\C1CCC1; energy change 107 kJ/mol, Ea = 186 kJ/mol  (addition)
3. O=C(O)OC(F)CC1CCC1; energy change -35 kJ/mol, Ea = 325 kJ/mol  (addition)

From OC(Cl)c1ccncc1
1. Cl.O=Cc1ccncc1; energy change 33 kJ/mol, Ea = 130 kJ/mol  (loss of hydrogen chloride)
2. O=CCl.c1ccncc1; energy change 47 kJ/mol, Ea = 375 kJ/mol
3. OC(Cl)=C1C=CNC=C1; energy change 76 kJ/mol, Ea = 431 kJ/mol  ([1,5] hydrogen shift)

From C=C/C=C/OC.O=C(F)CC1CC1
1. CO/C=C/CCO/C(F)=C\C1CC1; energy change 59 kJ/mol, Ea = 218 kJ/mol  (addition)